Calculated reactions, lowest barriers found (gas phase, electronic energies; products apart; machine-learned potential)

CC[N+](=N\O)/C(N=O)=N\S[O-]
* CCN(N=O)/C(N=O)=N\SO, Ea = 21.6 ± 0.8 kcal/mol, ΔE = -5.3 ± 0.8 kcal/mol
* CCO.N#[N+]/C(N=O)=N\S[O-], Ea = 61.3 ± 0.9 kcal/mol, ΔE = -17.4 ± 0.8 kcal/mol


C1=C[C@]23C[C@]12OCS3
* C=[O+]C1=CC=C([S-])C1, Ea = 26.0 ± 0.6 kcal/mol, ΔE = -12.7 ± 2.1 kcal/mol
* C=C1C=CC1=S.C=O, Ea = 45.9 ± 2.1 kcal/mol, ΔE = -5.8 ± 0.6 kcal/mol


C=C(C(C)=O)C(O)O
* C=C(C=O)C(C)=O.O, Ea = 46.1 ± 0.3 kcal/mol, ΔE = 10.7 ± 0.3 kcal/mol
* C=C(O)C(=C)C(O)O, Ea = 70.1 ± 0.4 kcal/mol, ΔE = 12.5 ± 0.3 kcal/mol
* CC1(C(O)O)CC1=O, Ea = 73.3 ± 0.3 kcal/mol, ΔE = 24.5 ± 0.3 kcal/mol
* C=CC(C)=O.O=CO, Ea = 82.3 ± 0.3 kcal/mol, ΔE = 2.8 ± 0.3 kcal/mol
* O=C1CCC1C(O)O, Ea = 82.5 ± 0.3 kcal/mol, ΔE = 3.3 ± 0.3 kcal/mol
* C.C=C1C(=O)OC1O, Ea = 87.5 ± 0.3 kcal/mol, ΔE = 16.1 ± 0.3 kcal/mol


O/N=C\CSS
* C=CN=O.SS, Ea = 53.2 ± 0.5 kcal/mol, ΔE = 38.0 ± 0.4 kcal/mol
* ON[C]CSS, Ea = 77.9 ± 0.4 kcal/mol, ΔE = 42.0 ± 0.4 kcal/mol